Computed reactions, easiest found (gas phase, electronic energies; relative to separate molecules; products apart, ions in contact; closed-shell steps only; from a machine-learned potential)

NSC1CC1.O=C=C1OC1=S

| product | barrier (kcal/mol) | reaction energy (kcal/mol) | kind |
|---|---|---|---|
| O=C([NH2+]SC1CC1)C1=C([S-])O1 | -2.9 ± 0.8 | -7.5 ± 0.8 | addition |
| O=C1N[S+](C2CC2)/C1=C(\[O-])S | 19.4 ± 0.8 | -64.9 ± 0.8 |  |

CCC#CN[SiH2]S

| product | barrier (kcal/mol) | reaction energy (kcal/mol) | kind |
|---|---|---|---|
| CCC=C=[NH+][SiH2][S-] | 21.4 ± 0.5 | 6.2 ± 0.5 | [1,5] hydrogen shift |
| CCC#C[NH2+][SiH2][S-] | 32.8 ± 0.5 | 18.9 ± 0.5 | [1,3] hydrogen shift |
| CCC=C=N[SiH2]S | 71.7 ± 0.5 | -12.4 ± 0.5 |  |

C/C=C1/CO[C@@H]2N[C@@H]2C1

| product | barrier (kcal/mol) | reaction energy (kcal/mol) | kind |
|---|---|---|---|
| C/C=C(/CO)CC1C=N1 | 62.1 ± 0.7 | 19.4 ± 0.6 |  |

C[SiH2]C(=O)Br.NOOCC=O

| product | barrier (kcal/mol) | reaction energy (kcal/mol) | kind |
|---|---|---|---|
| C[SiH2]C(=O)OCC=O.[Br-].[NH2+]=O | 5.8 ± 0.8 | -23.9 ± 2.2 | loss of bromide |
| C/[SiH]=C(/Br)OC(O)COON | 41.2 ± 0.8 | 21.2 ± 0.8 | addition |

COCC#COC(C)O

| product | barrier (kcal/mol) | reaction energy (kcal/mol) | kind |
|---|---|---|---|
| CC=O.COCC=C=O | 21.8 ± 0.4 | -17.3 ± 0.4 | loss of acetaldehyde |
| C=CO.COCC=C=O | 32.2 ± 0.4 | -8.0 ± 0.4 |  |
| C=C=COC(C)O.C=O | 48.8 ± 0.4 | 2.4 ± 0.4 | loss of formaldehyde |

CCCC1(NC=S)CN1

| product | barrier (kcal/mol) | reaction energy (kcal/mol) | kind |
|---|---|---|---|
| CCCC1(/N=C/S)CN1 | 40.0 ± 0.7 | 8.4 ± 0.6 | [1,3] hydrogen shift |
| [CH2-]/[NH+]=C(\CCC)NC=S | 42.5 ± 0.6 | 16.6 ± 0.8 | ring opening |
| CCCC1=NC1.N=CS | 47.9 ± 0.6 | 35.7 ± 0.6 |  |
| CCC/C(CN)=N\C=S | 52.4 ± 2.1 | -5.1 ± 0.6 |  |
| C=C(CCC)NSC=N | 52.5 ± 0.7 | 1.2 ± 0.6 |  |
| CCCC(C=N)NC=S | 60.8 ± 2.1 | -16.5 ± 0.6 |  |
| CC/C=C(\CN)NC=S | 63.4 ± 0.7 | -11.2 ± 0.6 |  |